Computed reactions, easiest found (gas phase, electronic energies; relative to separate molecules; products apart, ions in contact; closed-shell steps only; from a machine-learned potential)

Reactions of CSNC1=C(C)CC1
→ C=S.CC1CCC1=N: Ea = 164 ± 3 kJ/mol   reaction energy +58 ± 2 kJ/mol
→ C=C1CCC1=N.CS: Ea = 201 ± 9 kJ/mol   reaction energy +48 ± 2 kJ/mol
→ CS/N=C1\CCC1C: Ea = 322 ± 2 kJ/mol   reaction energy -34 ± 2 kJ/mol
→ CCC(C)=C=NSC: Ea = 376 ± 2 kJ/mol   reaction energy -6 ± 2 kJ/mol

---

Reactions of C=NCNC(=C)N
→ C=NCCC(=N)N: Ea = 115 ± 2 kJ/mol   reaction energy -62 ± 2 kJ/mol
→ C=NC[N-]C(=C)[NH3+]: Ea = 223 ± 2 kJ/mol   reaction energy +177 ± 2 kJ/mol
→ C=NCNC(C)=N: Ea = 225 ± 2 kJ/mol   reaction energy -48 ± 2 kJ/mol
→ CN1CN=C(N)C1: Ea = 312 ± 9 kJ/mol   reaction energy -80 ± 2 kJ/mol

---

Reactions of C=C1CNC(F)=C(SO)O1
→ C=C1[CH-][NH+]=C(F)C(SO)O1: Ea = 211 ± 3 kJ/mol   reaction energy +118 ± 3 kJ/mol
→ C=C1CNC(F)C(=S=O)O1: Ea = 306 ± 9 kJ/mol   reaction energy -11 ± 3 kJ/mol
→ C=C1CN=C=C(SO)O1.F: Ea = 330 ± 3 kJ/mol   reaction energy +202 ± 3 kJ/mol

---

Reactions of C=C(Cl)C1(/C(C)=C/C)NS1
→ C=C(Cl)C(=[NH+]/[S-])/C(C)=C/C: Ea = 97 ± 9 kJ/mol   reaction energy -32 ± 3 kJ/mol

---

Reactions of N#C[C@]1(F)O[C@@H]2[C@H](Cl)[C@@H]21
→ N#C[C@@]1(F)C=C[C@@H](Cl)O1: Ea = 101 ± 9 kJ/mol   reaction energy -149 ± 3 kJ/mol
→ ClC1C=C1.N#CC(=O)F: Ea = 301 ± 3 kJ/mol   reaction energy +62 ± 3 kJ/mol

---

Reactions of C[C@H](P)[C@@H](N)CN
→ C=C(N)C(C)P.N: Ea = 311 ± 2 kJ/mol   reaction energy +37 ± 2 kJ/mol
→ CC(P)/C=C/N.N: Ea = 318 ± 2 kJ/mol   reaction energy +45 ± 2 kJ/mol
→ C.NCC(N)C=P: Ea = 373 ± 9 kJ/mol   reaction energy +79 ± 2 kJ/mol
→ CCP.N=CCN: Ea = 412 ± 2 kJ/mol   reaction energy +76 ± 2 kJ/mol
→ CC(P)C=N.CN: Ea = 429 ± 2 kJ/mol   reaction energy +79 ± 2 kJ/mol
→ C=N.CC(P)CN: Ea = 441 ± 2 kJ/mol   reaction energy +100 ± 2 kJ/mol

---

Reactions of O/C=N/CPS.S=C1NOCO1
→ O=CN(CPS)C1(S)NOCO1: Ea = 67 ± 4 kJ/mol   reaction energy -45 ± 4 kJ/mol
→ O/C=[NH+]/CPS.[S-]C1=NOCO1: Ea = 141 ± 4 kJ/mol   reaction energy -54 ± 4 kJ/mol

---

Reactions of [BH3-]OC1=C/C(=[O+]/C)C(=O)O1
→ BOC1C=C(OC)C(=O)O1: Ea = 68 ± 3 kJ/mol   reaction energy -129 ± 3 kJ/mol